Isomers, calculated energies in kcal/mol (gas phase, no zero-point energy; best shapes found; machine-learned potential)

N#C/C=C\C1SB1N < NB1N=C=CC=C1S < NB1N=C=CCC1=S < NB1[N+]#CCC=C1[S-]
0.0, 14.3 ± 0.6, 27.4 ± 0.6, 36.6 ± 2.1

C/C=C\C(=N)N(C)CC < C=C/C=C(\N)N(C)CC < CC=C=C([NH-])[NH+](C)CC
0.0, 6.1 ± 0.6, 56.3 ± 0.6

CC(=O)C1CCC1 < C=CC(C)(O)C=C < C[C@]1(O)[C@H]2CC[C@H]21
0.0, 12.4 ± 0.3, 22.4 ± 0.3

O=C=CC1=CSC1=C=S < O=C=C=C1CSC1=C=S < O=C=C1C/C1=C1\SC1=S < OC#CC1=CSC1=C=S < C=C(C#C[O-])C(=S)C#[S+] < O=C=C1C(=S)C2=C1CS2 < S=C1OC#CC2=C1SC2
0.0, 7.5 ± 0.6, 26.8 ± 0.6, 30.0 ± 0.7, 31.4 ± 2.2, 31.6 ± 0.6, 52.4 ± 0.7

C=CC1=C(C)NCO1 < CC1=NCOC12CC2 < CC(NC=O)=C1CC1 < C=C1NCOC12CC2 < C=NC(=C)C1(O)CC1 < C=C(NCO)C1=CC1
0.0, 1.3 ± 0.6, 3.8 ± 0.6, 13.1 ± 0.6, 20.9 ± 0.6, 40.8 ± 0.6

C=CCC(C)[SiH2][SiH2]Cl < C[C@H]1C[C@@H](Cl)C[Si@H]1[SiH3] < C[C@@H](C[C@H](C)Cl)[SiH]=[SiH2]
0.0, 10.2 ± 0.6, 47.5 ± 0.6